Calculated reactions (gas phase, no zero-point energy; closed-shell steps only; machine-learned potential)

CS[C@@]12C[C@@H]1[NH:1][CH2:2][O:3][C@@H]2C → CS[C@@]1([C@@H](C)[OH:3])C[C@@H]1[N:1]=[CH2:2] (rearrangement): broken N1-H4, C2-O3; formed O3-H4; ΔE 8.6 ± 0.7 kcal/mol   barrier 67.5 ± 0.7 kcal/mol

CS[C@@]12C[C@@H]1NC[O:1][C@@H:2]2[CH3:3] → CS[C@@]1([CH:2]=[CH2:3])C[C@@H]1NC[OH:1] (rearrangement): broken O1-C2, C3-H4; formed O1-H4; ΔE 15.3 ± 0.7 kcal/mol   barrier 70.7 ± 0.7 kcal/mol

C[C@H]1OCN[C@@H]2[C@@:3]1([S:2][CH3:1])[CH2:4]2 → C[C@H]1OCN[C@@H]([CH2:4][CH3:1])[C:3]1=[S:2] (rearrangement): broken C1-S2, C3-C4; formed C1-C4; ΔE -9.7 ± 0.7 kcal/mol   barrier 87.7 ± 2.1 kcal/mol